Easiest reactions found, calculated (gas phase, no zero-point energy; products apart; closed-shell steps only)

**C=C(F)C/C(=C\O)OC**
→ CO[C@]1(C=O)C[C@]1(C)F: Ea = 32 ± 1 kcal/mol   ΔE -1 ± 1 kcal/mol
→ CO[C@@]1(C=O)C[C@@H](F)C1: Ea = 67 ± 2 kcal/mol   ΔE -7 ± 1 kcal/mol
→ C=C=C/C(=C\O)OC.F: Ea = 69 ± 1 kcal/mol   ΔE +23 ± 1 kcal/mol
→ CO[C@H]1C=C(F)C[C@@H]1O: Ea = 74 ± 1 kcal/mol   ΔE -15 ± 1 kcal/mol
→ C#CC/C(=C\O)OC.F: Ea = 78 ± 1 kcal/mol   ΔE +27 ± 1 kcal/mol
→ C#CF.C=C(CO)OC: Ea = 88 ± 1 kcal/mol   ΔE +57 ± 1 kcal/mol
→ CC1(F)CO/C(=C/O)C1: Ea = 93 ± 1 kcal/mol   ΔE -22 ± 1 kcal/mol

**C=CC1(O)C=C(O)CC1**
→ C=CC1=CC(O)=CC1.O: Ea = 56 ± 1 kcal/mol   ΔE +6 ± 1 kcal/mol
→ C[C@H]1[C@@H]2C(=O)CC[C@]12O: Ea = 69 ± 1 kcal/mol   ΔE -7 ± 1 kcal/mol
→ C=CC(=O)CCC(=C)O: Ea = 84 ± 2 kcal/mol   ΔE 0 ± 1 kcal/mol
→ C=CC(=O)/C=C(/O)CC: Ea = 84 ± 1 kcal/mol   ΔE -2 ± 1 kcal/mol
→ C=CC(O)(C=C=O)CC: Ea = 85 ± 1 kcal/mol   ΔE +12 ± 1 kcal/mol

**CSCC(C)C(=O)Cl**
→ CSCC(C)=C=O.Cl: Ea = 41 ± 1 kcal/mol   ΔE +28 ± 1 kcal/mol
→ C=C(C)C(=O)Cl.CS: Ea = 60 ± 1 kcal/mol   ΔE +21 ± 1 kcal/mol
→ CC1CSCC1=O.Cl: Ea = 61 ± 1 kcal/mol   ΔE +4 ± 1 kcal/mol
→ CSCC(C)Cl.[C-]#[O+]: Ea = 74 ± 1 kcal/mol   ΔE +10 ± 1 kcal/mol
→ CSC/C(C)=C(\O)Cl: Ea = 77 ± 1 kcal/mol   ΔE +16 ± 1 kcal/mol
→ C[C@H]1CSC[C@]1(O)Cl: Ea = 81 ± 1 kcal/mol   ΔE -4 ± 1 kcal/mol